Easiest reactions found, calculated (electronic energies, gas phase; reactants and products apart)

Reactions of O=NC1=C(O)NCC1
- O[N-]C1=CC[NH+]=C1O: Ea = 41.8 ± 0.6 kcal/mol   reaction energy 17.2 ± 0.6 kcal/mol
Reactions of C[C@H]1[C@H](O)C=N[C@@H](S)C1(C)C
- C[C@H]1[C@H](O)C=[NH+][C@@H]([S-])C1(C)C: Ea = 29.4 ± 0.8 kcal/mol   reaction energy 19.3 ± 0.8 kcal/mol
Reactions of CCN1CCC(=C=O)OP1
- CCN1CCC2(C=O)OP12: Ea = 34.6 ± 0.8 kcal/mol   reaction energy -20.0 ± 0.7 kcal/mol
- C=C.O=C=C1CCNPO1: Ea = 82.2 ± 0.7 kcal/mol   reaction energy 18.1 ± 0.7 kcal/mol
Reactions of C=CCBr.CC/N=C/ON
- C/C=N/[C@H](ON)[C@H](C)CBr: Ea = 32.2 ± 0.7 kcal/mol   reaction energy -25.4 ± 0.7 kcal/mol
- C/C=N/C(CCCBr)ON: Ea = 34.6 ± 0.7 kcal/mol   reaction energy -22.8 ± 0.7 kcal/mol
Reactions of CCC(C)OCPCSC=O
- C=PCSC=O.CCC(C)O: Ea = 51.9 ± 0.8 kcal/mol   reaction energy 10.9 ± 0.8 kcal/mol
- CCC(C)OCPCS.[C-]#[O+]: Ea = 57.8 ± 0.8 kcal/mol   reaction energy 5.2 ± 0.8 kcal/mol
- C=PCOC(C)CC.O=CS: Ea = 66.4 ± 0.8 kcal/mol   reaction energy 23.4 ± 0.8 kcal/mol
Reactions of C[BH-](C)[SH+]CCO
- CB(C)SCCO.[H][H]: Ea = 19.4 ± 0.5 kcal/mol   reaction energy -9.3 ± 0.5 kcal/mol
- C.CBSCCO: Ea = 27.1 ± 0.5 kcal/mol   reaction energy -15.8 ± 0.5 kcal/mol
- CB(C)S.CCO: Ea = 66.1 ± 0.5 kcal/mol   reaction energy -24.6 ± 0.5 kcal/mol
- C=C[SH+][BH-](C)C.O: Ea = 69.4 ± 0.5 kcal/mol   reaction energy 14.6 ± 0.5 kcal/mol
- C[BH-](C)[SH+]C(C)O: Ea = 78.9 ± 0.5 kcal/mol   reaction energy -1.6 ± 0.5 kcal/mol
- C=C.C[BH-](C)[SH+]O: Ea = 84.4 ± 0.6 kcal/mol   reaction energy 33.1 ± 0.5 kcal/mol
Reactions of C/C=N/C(N)=O.C[C@H]1O[C@@H]1N=O
- C/C=N/[C@@](N)(O)O/N=C1/O[C@@H]1C: Ea = 38.6 ± 0.9 kcal/mol   reaction energy -2.7 ± 0.8 kcal/mol
- CC/N=C(/N)O[C@]1(N=O)O[C@@H]1C: Ea = 68.8 ± 0.8 kcal/mol   reaction energy 7.5 ± 0.8 kcal/mol
Reactions of CN1NC1SC(=N)NO
- CN1C=N1.NC(=S)NO: Ea = 39.8 ± 0.7 kcal/mol   reaction energy 22.6 ± 0.6 kcal/mol
- CN1NC1S.N=C=NO: Ea = 57.3 ± 0.6 kcal/mol   reaction energy 30.0 ± 0.6 kcal/mol
- C=NC(N)SC(=N)NO: Ea = 58.8 ± 2.1 kcal/mol   reaction energy -30.6 ± 0.6 kcal/mol
- CN1NC1S.N=C=[NH+][O-]: Ea = 61.8 ± 0.6 kcal/mol   reaction energy 58.8 ± 0.6 kcal/mol
- CN1C=N1.N=C(S)NO: Ea = 68.5 ± 0.6 kcal/mol   reaction energy 36.7 ± 0.6 kcal/mol